Computed reactions and their energies (gas phase, electronic energies; products apart; ±0.6 kcal/mol)

C=C[C@@H](S)[C@@H](C)CN
  C[C@@H]1S[C@H]1[C@@H](C)CN   ΔE -7.9 kcal/mol
  C[C@H]1CNCC[C@H]1S   ΔE -15.4 kcal/mol
  C=CC(S)C(=C)C.N   ΔE 13.3 kcal/mol
  C=CC=S.CCCN   ΔE 19.2 kcal/mol
  C=CC(S)CC.C=N   ΔE 21.7 kcal/mol